Calculated reaction energies (gas phase, no zero-point energy; reactants and products apart; closed-shell steps only)

Reactions of C1N=NCOO1.SC1=CN1

| product | reaction energy (kcal/mol) | kind |
|---|---|---|
| SC1=NC1N1COOCN1 | -58.5 ± 0.7 | addition |
| SC1(N2COOCN2)C=N1 | -50.7 ± 0.7 | addition |

Reactions of C=N[C@](C[SiH3])(C1=CN1)[C@@H](C)N

| product | reaction energy (kcal/mol) | kind |
|---|---|---|
| C=N[C@](C[SiH3])(C1=NC1)[C@@H](C)N | -32.1 ± 0.8 |  |
| C=N/C(C[SiH3])=C1/CN1.CC=N | -9.4 ± 0.8 |  |
| C[C@@H](N)[C@]1(C[SiH3])N(C)[C@@]12C=N2 | -10.9 ± 0.8 |  |
| C[C@@H](N)[C@]1(C[SiH3])N(C)[C@]12C=N2 | -10.5 ± 0.8 |  |
| C/N=C(/C[SiH3])C1=CN1.CC=N | +14.3 ± 0.8 |  |
| C=N[C@@](C[SiH3])([C@@H](C)N)[C@H]1C=N1 | -28.0 ± 0.8 | [1,3] hydrogen shift |

Reactions of C=CCON(C)C(O)F

| product | reaction energy (kcal/mol) | kind |
|---|---|---|
| C=CCON(C)C=O.F | +3.3 ± 0.6 | loss of hydrogen fluoride |
| C=CCONC.O=CF | +12.6 ± 0.6 |  |
| C=CCO.C=NC(O)F | -14.5 ± 0.6 |  |

Reactions of CN1CCC(N)NC1=O

| product | reaction energy (kcal/mol) | kind |
|---|---|---|
| CN1CCC(N)N=C1O | +14.5 ± 0.6 | [1,3] hydrogen shift |
| CN1CCC=NC1=O.N | +24.1 ± 0.6 | loss of ammonia |
| CN(CCC=N)C(N)=O | +14.0 ± 0.6 |  |
| CN1CC=CNC1=O.N | +14.6 ± 0.6 | loss of ammonia |
| CNCCC(N)N=C=O | +22.7 ± 0.6 |  |
| CN1C[CH-]C(N)[NH2+]C1=O | +72.5 ± 0.6 | hydrogen shift |
| CCN(C)C(=O)NC=N | +12.8 ± 0.6 |  |

Reactions of O/C=C(\P)C(O)F

| product | reaction energy (kcal/mol) | kind |
|---|---|---|
| F.O=C/C(P)=C/O | +4.5 ± 0.5 | loss of hydrogen fluoride |
| O=CC(=P)C(O)F.[H][H] | +31.4 ± 0.5 | loss of hydrogen |
| O=C[C@H](P)[C@H](O)F | -3.1 ± 0.5 | [1,3] hydrogen shift |
| O/C=C\P.O=CF | +9.1 ± 0.5 |  |
| O/C=C/P.O=CF | +10.1 ± 0.5 |  |

Reactions of C/C(=C/CN)CCl

| product | reaction energy (kcal/mol) | kind |
|---|---|---|
| C=C(C)/C=C/N.Cl | +7.9 ± 0.5 | loss of hydrogen chloride |
| C=C(C)/C=C\N.Cl | +10.0 ± 0.5 | loss of hydrogen chloride |
| C=C/C(C)=C/Cl.N | +9.8 ± 0.5 | loss of ammonia |
| C=C(C)C(Cl)CN | -2.0 ± 0.5 | [1,3] shift of a group |
| C[C@H](CCl)[C@H]1CN1 | +9.4 ± 0.5 |  |
| CC1(CCl)CCN1 | +4.7 ± 0.5 |  |

Reactions of CC(Br)C1=NC1

| product | reaction energy (kcal/mol) | kind |
|---|---|---|
| CC1N=C1CBr | -0.1 ± 0.4 |  |
| Br.C=CC1=NC1 | +18.4 ± 0.4 | loss of hydrogen bromide |
| CC(Br)CC#N | -41.7 ± 0.4 |  |
| Br.C/C=C1C=N\1 | +31.9 ± 0.4 | loss of hydrogen bromide |
| BrCCC1=NC1 | -0.1 ± 0.4 |  |

Reactions of CC1(N=O)NCCCC1=O

| product | reaction energy (kcal/mol) | kind |
|---|---|---|
| C=C1NCCCC1=O.N=O | +27.4 ± 0.7 |  |
| CC1(N[O-])[NH+]=CCCC1=O | +33.0 ± 2.1 | [1,4] hydrogen shift |
| C[C@]1(N=O)N2CCC[C@]21O | +22.1 ± 0.8 |  |
| CC(=N)C(=O)CCCN=O | +10.8 ± 0.7 |  |
| C=CCNC(C)(C=O)N=O | +29.9 ± 0.7 |  |
| C[C@]1(N=O)NC[C@H]2C[C@]21O | +24.7 ± 0.7 |  |
| C=NC(C)(N=O)C(=O)CC | +20.1 ± 0.7 |  |

Reactions of N=N/C=C/S.SNCCCl

| product | reaction energy (kcal/mol) | kind |
|---|---|---|
| N=[NH+][CH-]C(S)N(S)CCCl | -0.2 ± 0.7 | addition |
| SC/C=N/NN(S)CCCl | -3.7 ± 0.7 | addition |

Reactions of CCS[C@H](CC)[C@H](C)F

| product | reaction energy (kcal/mol) | kind |
|---|---|---|
| C/C=C(/CC)SCC.F | +12.5 ± 0.6 | loss of hydrogen fluoride |
| C/C=C\C(C)F.CCS | +23.2 ± 0.6 |  |

Reactions of CO/C(C)=C(/F)C(C)=C(C)C

| product | reaction energy (kcal/mol) | kind |
|---|---|---|
| CC(=O)/C(F)=C(/C)C(C)(C)C | -19.2 ± 0.8 | [1,5] shift of a group |
| C=C(OC)/C(F)=C(\C)C(C)C | -1.2 ± 0.8 | [1,5] hydrogen shift |

Reactions of CC#CC(=S)C=C(F)F

| product | reaction energy (kcal/mol) | kind |
|---|---|---|
| C=C=C=C(S)C=C(F)F | +14.0 ± 0.6 | [1,5] hydrogen shift |
| CC#CC(S)=C=C(F)F | +24.0 ± 0.6 | [1,3] hydrogen shift |
| CC1=C2SC2=CC1(F)F | +18.0 ± 0.6 |  |
| C=C=C1S/C1=C/C(F)F | +15.8 ± 0.6 |  |